Calculated reaction energies (gas phase, electronic energies; reactants and products apart; closed-shell steps only; ±4 kJ/mol)

product, reaction energy (kJ/mol)

**CC#CSC(=O)SC**
CC#CSC(=S)OC	+64  ([1,3] shift of a group)
CC1[C]SC(=O)SC1	+75
CC(C)=C=S.O=C=S	-75


**C=CC=C.CC#Cc1ccccn1**
C=C[C@H]1C[C@]2(C#CC)C=C[C@H]1C=N2	+8  ([4+2] cycloaddition)
C=C[C@H]1C[C@H]2C=CC=NC2=C=C1C	+47  ([4+2] cycloaddition)
C=C=CC/C(=C/C)c1ccccn1	-89  (addition)
C=CC(=C)C1C=CCN=C1C#CC	+39  (addition)


**C=CC=C.C=Cc1ccccn1**
C1=CCC(c2ccccn2)CC1	-177  ([4+2] cycloaddition)
C=C[C@H]1CCC=C2N=CC=C[C@H]21	-46  ([4+2] cycloaddition)
C=CC1=C[C@H]2CC=CC[C@H]2C=N1	-48  ([4+2] cycloaddition)
C=C=CCC(C)c1ccccn1	-44  (addition)


**C=CC=C.OB(O)c1ccccn1**
C=C[C@H]1C[C@H]2C=C[C@]1(B(O)O)N=C2	+7  ([4+2] cycloaddition)
C=C/C=C\C1C=CCC(B(O)O)=N1	+45  (addition)
C=C/C=C\[C@H]1C=C[C@H](B(O)O)N=C1	+55  (addition)
C/C=C/Cc1ccc(B(O)O)nc1	-102  (addition)


**C=CC=C.COc1ccccn1**
C=C[C@H]1C[C@H]2C=C[C@@H]1N=C2OC	-24  ([4+2] cycloaddition)
COC1=C[C@H]2CC=CC[C@H]2C=N1	-16  ([4+2] cycloaddition)
C=C/C=C/[C@H]1C=C[C@H](OC)N=C1	+70  (addition)
C=CC(=C)C1C=CCN=C1OC	+22  (addition)
C=C=CCC1C=CC=C(OC)N1	+105  (addition)
C/C=C/Cc1ccc(OC)nc1	-99  (addition)


**C=CC=C.CCc1ccccn1**
C=C[C@H]1C[C@@H]2C=C[C@H]1N=C2CC	-16  ([4+2] cycloaddition)
CC[C@]12CC=CC[C@H]1C=CC=N2	-33  ([4+2] cycloaddition)
C=C/C=C/C1C=CCC(CC)=N1	+30  (addition)